Computed reactions, easiest found (electronic energies, gas phase; reactants and products apart; closed-shell steps only; machine-learned potential, ±0.6 kcal/mol)

Start: C[C@@H](C=N)[C@](N)(O)OO

| product | barrier (kcal/mol) | reaction energy (kcal/mol) |
|---|---|---|
| CC(C=N)C(=O)OO.N | 40 | 3 |

* * *

Start: CC1=[BH-]C/1=[S+]\C(C)C

| product | barrier (kcal/mol) | reaction energy (kcal/mol) |
|---|---|---|
| C=CC.CC1=[BH-]C1=[SH+] | 66 | 27 |
| C/C=[BH-]/C#[S+].C=CC | 70 | 40 |
| CC1CC(C)[S+]2[BH-]=C12 | 77 | 8 |
| CC#CBSC(C)C | 80 | -16 |

* * *

Start: CC1(O)O/C1=C\C=N

| product | barrier (kcal/mol) | reaction energy (kcal/mol) |
|---|---|---|
| CC(=O)/C(O)=C/C=N | 14 | -33 |

* * *

Start: C=NC[SiH2]N.CB(S)CF

| product | barrier (kcal/mol) | reaction energy (kcal/mol) |
|---|---|---|
| C.C=NC[SiH](N)B(S)CF | 35 | 2 |
| CB(CF)SN(C)C[SiH2]N | 78 | -1 |